Loss of propene, calculated (gas phase, no zero-point energy; closed-shell steps only; machine-learned potential, ±0.02 eV)

(barrier; eV)
C#CC(C)(C=C)C(C)C | C=C=C(C)C=C.C=CC | 2.58
C=C(C)B(N)S | C=CC.N=BS | 3.53
C=NC(CCC)=C(C)C | C=CC.CN=C=C(C)C | 2.70
C=C(C)C(N)(S)CCF | C=CC.NC(=S)CCF | 3.05
C=C(C)C(C)(NC)OC | C/N=C(\C)OC.C=CC | 3.65
CC(C)OC(C)Br | C=CC.CC(O)Br | 2.95
C/C=C/S/C=C/CNC | C=CC.CN/C=C\C=S | 3.22
C=C(OCCC)C(=S)CC | C=CC.CCC(=S)C(C)=O | 2.12
C#CC(C)(C=C)C(C)C | C#C/C(C)=C/C.C=CC | 2.43
C#CC(C)(C=C)C(C)C | C#C/C(C)=C\C.C=CC | 2.47